Calculated relative energies of isomers, kJ/mol (gas phase, no zero-point energy; best shapes found; from a machine-learned potential)

isomer,energy
CCC1=C(Cl)CNC(CC)O1,0
CC/C=N/CC(Cl)C(=O)CC,7 ± 3
CC/C=N\CC(Cl)C(=O)CC,22 ± 3
C/C=C/O/C(CC)=C(/Cl)CN,104 ± 3

isomer,energy
C[C@H]1C[C@](C)([SiH3])[C@@H](C)O1,0
C[C@H]1OCC[C@@H]1[C@H](C)[SiH3],19 ± 3
CCOC(C)/C=C(\C)[SiH3],77 ± 3

isomer,energy
O=CN(CCO)CC(F)F,0
O=COCCNCC(F)F,22 ± 3
O=CN(CCO)C(F)CF,29 ± 3
OC1OCCN1CC(F)F,36 ± 3

isomer,energy
CC(C)=CC1CCCC1=O,0
CCCC1=CC(C)(C)C1=O,72 ± 2
CCCC(=C=O)C=C(C)C,80 ± 2
C=C(C)[C@H]1C(=O)[C@@H]1CCC,168 ± 2
C=C(C)C1C(O)=C1CCC,243 ± 2

isomer,energy
C=C1CC(=C)C(=O)C1,0
C=C1CC(=C)C(=C)O1,58 ± 1
C#CCC(=C)C(=C)O,166 ± 1
C#CCC1=C(O)CC1,187 ± 1

isomer,energy
CC(=O)CCN(C=O)CC#N,0
C/C(O)=C/CN(C=O)CC#N,31 ± 3
CC1=CCN(C=O)CC(=N)O1,51 ± 3
C=C(O)CCN(C=O)CC#N,53 ± 3
CC1(O)CCN(C=O)C=C=N1,158 ± 3